Calculated reactions, lowest barriers found (gas phase, no zero-point energy; relative to the pair in contact; products in contact; machine-learned potential, ±0.4 kcal/mol)

reaction, barrier, reaction energy (kcal/mol)
NC1=CC1.[OH-] >> NC1=[C-]C1.O  0.4  -6.0